Calculated relative energies of isomers, kJ/mol (electronic energies, gas phase; best shapes found; from a machine-learned potential)

CC1NSN(N)C=C1Br  0
CC(=N)/C(Br)=C\N(N)S  40 ± 3
CC(N[S-])/C(Br)=C\N=[NH2+]  87 ± 9
CC1NSN([NH3+])[C-]=C1Br  270 ± 3